Isomers, calculated energies in kcal/mol (gas phase, electronic energies; best shapes found; from a machine-learned potential, ±0.6 kcal/mol)

| isomer | energy |
|---|---|
| N=C1CC1C(=O)Br | 0.0 |
| O=C(Br)/C=C1/CN1 | 3.3 |
| O/C(Br)=C\C1=NC1 | 12.6 |

| isomer | energy |
|---|---|
| CC1=C(C=O)CSSC1 | 0.0 |
| CC1=C(C=O)CSC1S | 2.2 |
| C=C(C=O)/C(C)=C\SS | 17.2 |
| CC(=C/S)/C(C=O)=C\S | 17.6 |
| C[C@@H](C=S)[C@]1(C=O)CS1 | 19.6 |
| C/C(C=S)=C(\C=O)CS | 20.3 |
| C=C(C=S)/C(=C\O)CS | 30.3 |

| isomer | energy |
|---|---|
| C/C(N)=C(\S)C=N | 0.0 |
| CC(N)C(=S)C=N | 11.4 |
| CC1(N)S/C1=C/N | 17.2 |
| CC1[NH2+]NC=C1[S-] | 57.5 |

| isomer | energy |
|---|---|
| CC(=O)C/C(C=O)=C\N | 0.0 |
| CC1(O)CC(C=O)=CN1 | 3.1 |
| CC(=O)CC(C=N)C=O | 13.1 |

| isomer | energy |
|---|---|
| C=C(CF)C(=S)S | 0.0 |
| CC1(CF)SC1=S | 0.3 |
| FC1(C(=S)S)CC1 | 4.7 |
| FCC1=C(S)SC1 | 5.7 |

| isomer | energy |
|---|---|
| N[C@@H]1C=CC[C@H]2NCN[C@@H]12 | 0.0 |
| C=N[C@H]1[C@H](N)C=CC[C@H]1N | 5.6 |
| C=N[C@@H]1CC=C[C@@H](N)[C@@H]1N | 6.0 |
| NC1/C=C\C/C=N/CNC1 | 20.4 |